[R]NC(=S)NN ([1,3] hydrogen shift): computed barriers for 6 substituents R (gas phase, no zero-point energy; closed-shell steps only; lowest routes found; ±0.5 kcal/mol)

R = silyl: NNC(=S)N[SiH3] → NN/C(S)=N\[SiH3]

| R | barrier relative to R = H (kcal/mol) | reaction energy (kcal/mol) |
|---|---|---|
| fluoro | -8 | 7 |
| acetoxy | -6 | 11 |
| amino | 1 | 14 |
| propynyl | -6 | 12 |
| silyl | 0 | 19 |
| H | 0 | 14 |
(R = H: 42 kcal/mol)